Calculated start, saddle point and product (gas phase, no zero-point energy; machine-learned potential, ±0.5 kcal/mol)

CC[C@@]1(C)C[C@@]1(C)O → CCC(C)(C)C(C)=O

22
reactant, positions in Å
C 0.275 -1.808 1.542
C 1.043 -0.558 1.132
C 0.205 0.409 0.325
C -0.966 1.001 1.074
C 0.933 1.297 -0.667
C 0.079 0.154 -1.149
C -1.198 0.408 -1.900
O 0.752 -0.998 -1.599
H 0.919 -2.502 2.082
H -0.107 -2.319 0.659
H -0.569 -1.569 2.190
H 1.409 -0.034 2.020
H 1.914 -0.850 0.549
H -1.432 1.816 0.526
H -1.732 0.253 1.280
H -0.623 1.402 2.030
H 0.567 2.304 -0.815
H 2.003 1.170 -0.743
H -1.874 -0.440 -1.790
H -0.985 0.536 -2.962
H -1.703 1.306 -1.553
H 1.082 -0.815 -2.481

22
transition state, 66.9 kcal/mol above the reactant
C 0.234 -1.830 1.546
C 1.041 -0.643 1.040
C 0.196 0.319 0.228
C -0.867 1.041 1.025
C 1.020 1.199 -0.758
C -0.068 -0.095 -1.164
C -1.306 0.350 -1.887
O 0.654 -1.059 -1.771
H 0.868 -2.518 2.102
H -0.195 -2.373 0.703
H -0.576 -1.521 2.206
H 1.486 -0.093 1.873
H 1.851 -1.012 0.412
H -1.335 1.843 0.460
H -1.650 0.356 1.352
H -0.415 1.484 1.912
H 0.679 2.203 -0.962
H 2.087 1.066 -0.599
H -2.032 -0.455 -1.758
H -1.090 0.440 -2.948
H -1.735 1.274 -1.509
H 1.148 0.193 -1.759

22
product, -21.3 kcal/mol relative to the reactant
C 0.421 -1.882 1.379
C 1.162 -0.704 0.759
C 0.270 0.295 0.016
C -0.826 0.845 0.930
C 1.142 1.456 -0.483
C -0.318 -0.360 -1.237
C -1.561 0.248 -1.844
O 0.210 -1.320 -1.753
H 1.128 -2.600 1.791
H -0.178 -2.403 0.632
H -0.235 -1.567 2.188
H 1.695 -0.154 1.539
H 1.910 -1.075 0.060
H -1.365 1.667 0.461
H -1.549 0.080 1.207
H -0.374 1.225 1.848
H 0.560 2.181 -1.055
H 1.581 1.974 0.369
H -2.420 0.019 -1.212
H -1.718 -0.176 -2.830
H -1.487 1.332 -1.906
H 1.948 1.085 -1.115

Bond lengths, start to saddle to product (Å; atoms in order): C5-C6 1.51, 1.74, 2.45; O8-H22 0.96, 1.35, 3.04; C5-H22 2.79, 1.42, 1.09


CC([SiH3])=C=C(C)C(C)N → C/C([SiH3])=C/[C@]1(C)N[C@H]1C

24
reactant, positions in Å
C 0.237 -0.044 3.140
C 0.629 -0.581 1.781
Si 1.571 -2.180 1.649
C 0.337 0.043 0.664
C 0.063 0.617 -0.484
C 0.998 1.608 -1.125
C -1.227 0.278 -1.206
C -0.955 -0.292 -2.591
N -2.021 1.501 -1.351
H -0.406 -0.754 3.661
H -0.292 0.904 3.050
H 1.120 0.111 3.762
H 2.878 -2.061 2.331
H 1.778 -2.518 0.231
H 0.821 -3.267 2.316
H 1.462 1.178 -2.014
H 0.444 2.493 -1.435
H 1.787 1.898 -0.437
H -1.742 -0.486 -0.614
H -0.338 -1.185 -2.522
H -0.450 0.444 -3.215
H -1.892 -0.562 -3.080
H -2.324 1.826 -0.441
H -2.856 1.310 -1.891

24
transition state, 70.8 kcal/mol above the reactant
C 0.079 0.312 3.277
C 0.389 0.037 1.818
Si 1.808 -1.140 1.569
C -0.403 0.586 0.881
C -0.231 0.446 -0.615
C 1.037 0.699 -1.386
C -1.412 -0.207 -1.229
C -1.442 -0.697 -2.646
N -1.472 1.257 -1.013
H -0.125 -0.610 3.826
H -0.790 0.964 3.351
H 0.922 0.798 3.776
H 3.100 -0.579 2.032
H 1.976 -1.550 0.158
H 1.578 -2.373 2.358
H 1.591 -0.228 -1.511
H 0.852 1.119 -2.373
H 1.664 1.394 -0.829
H -2.055 -0.736 -0.535
H -1.076 -1.722 -2.681
H -0.814 -0.097 -3.301
H -2.459 -0.689 -3.034
H -1.622 1.443 0.118
H -1.479 1.859 -1.827

24
product, 2.7 kcal/mol relative to the reactant
C 0.238 0.101 3.240
C 0.236 -0.074 1.742
Si 0.939 -1.673 1.083
C -0.262 0.884 0.949
C -0.347 0.840 -0.540
C 0.779 1.562 -1.239
C -1.073 -0.281 -1.187
C -0.733 -0.818 -2.546
N -1.728 1.033 -1.035
H -0.349 -0.682 3.723
H -0.189 1.064 3.521
H 1.247 0.037 3.646
H 2.074 -2.066 1.945
H 1.420 -1.552 -0.306
H -0.069 -2.755 1.143
H 1.727 1.054 -1.060
H 0.617 1.626 -2.313
H 0.864 2.577 -0.849
H -1.494 -1.018 -0.512
H 0.000 -1.621 -2.468
H -0.322 -0.049 -3.197
H -1.625 -1.222 -3.025
H -0.649 1.800 1.394
H -1.684 1.517 -1.928

Changing bonds at start, saddle and product (Å; atoms numbered as listed): N9-H23 1.01, 1.16, 2.77; C4-H23 3.39, 1.67, 1.09; C5-N9 2.42, 1.53, 1.48